Calculated reactions, lowest barriers found (gas phase, no zero-point energy; reactants and products apart; closed-shell steps only)

From C=C1NN(N)C(C)O1

| product | barrier (kcal/mol) | reaction energy (kcal/mol) | kind |
|---|---|---|---|
| CC(=N)OC(C)N=N | 32.9 ± 0.6 | -20.6 ± 0.6 |  |
| C=C1N=NC(C)O1.N | 49.5 ± 0.6 | -13.8 ± 0.6 | loss of ammonia |
| C=C(N)OC(C)N=N | 65.9 ± 0.6 | -6.8 ± 0.6 |  |
| C=CN(N)NC(C)=O | 69.5 ± 0.6 | -8.5 ± 0.6 |  |

From CC1=C(C)[C@@H](O)O[C@@H]1C

| product | barrier (kcal/mol) | reaction energy (kcal/mol) | kind |
|---|---|---|---|
| C/C(C=O)=C(\C)C(C)O | 44.9 ± 0.4 | 10.2 ± 0.4 |  |

From C#C[C@@H](Br)O[C@H](O)OC

| product | barrier (kcal/mol) | reaction energy (kcal/mol) | kind |
|---|---|---|---|
| COC(O)OC=C=CBr | 38.5 ± 0.6 | -0.8 ± 0.6 | [1,3] shift of a group |
| CO[C@@H](O)O[C@H]1C=C1Br | 51.2 ± 0.6 | 15.1 ± 0.6 |  |
| Br.C#C[C@H]1CO[C@@H](O)O1 | 62.9 ± 0.7 | -0.8 ± 0.7 | loss of hydrogen bromide |
| C=C1O[C@H](OC)O[C@@H]1Br | 63.1 ± 0.6 | -28.3 ± 0.6 |  |

From CP1C=CCSC1

| product | barrier (kcal/mol) | reaction energy (kcal/mol) | kind |
|---|---|---|---|
| C=C/C=P/C.C=S | 47.5 ± 0.5 | 47.3 ± 0.5 | retro-[4+2] cycloaddition |
| C=P(C)=CC1CS1 | 64.5 ± 0.5 | 48.7 ± 0.5 | [1,4] shift of a group |
| C.C1=CSCP=C1 | 69.7 ± 0.5 | 16.0 ± 0.5 | loss of methane |
| C=C=CP(C)CS | 107.2 ± 0.7 | 28.4 ± 0.5 |  |

From NC1(Cl)CSC1.O=CNCF

| product | barrier (kcal/mol) | reaction energy (kcal/mol) | kind |
|---|---|---|---|
| OC(NCF)NC1(Cl)CSC1 | 44.0 ± 0.8 | 3.5 ± 0.8 | addition |

From CO[C@@]1([C@@H](C)F)C[C@@H](C)O1

| product | barrier (kcal/mol) | reaction energy (kcal/mol) | kind |
|---|---|---|---|
| C=CC.COC(=O)C(C)F | 52.4 ± 0.7 | -1.7 ± 0.7 | retro-[2+2] cycloaddition |
| C=C(OC)C(C)F.CC=O | 53.4 ± 0.7 | 13.7 ± 0.7 | retro-[2+2] cycloaddition |
| CO.C[C@@H]1C=C([C@@H](C)F)O1 | 72.2 ± 0.7 | 31.8 ± 0.7 | loss of methanol |
| CO/C(=C/[C@@H](C)O)[C@@H](C)F | 99.9 ± 0.7 | 2.2 ± 0.7 |  |
| C/C=C/[C@@](O)(OC)[C@@H](C)F | 103.9 ± 0.7 | -1.9 ± 0.7 |  |

From CNC1ONC=C1C

| product | barrier (kcal/mol) | reaction energy (kcal/mol) | kind |
|---|---|---|---|
| C=N.CC1=CONC1 | 58.9 ± 0.6 | 23.9 ± 0.6 |  |
| CNC1=C(C)[CH-][NH2+]O1 | 70.2 ± 0.6 | 59.5 ± 0.6 | hydrogen shift |

From C[C@@]1(CO)[C@H](F)S[C@]1(N)CN

| product | barrier (kcal/mol) | reaction energy (kcal/mol) | kind |
|---|---|---|---|
| C[C@](CO)(C(=N)CN)[C@H](F)S | 32.4 ± 0.8 | 4.4 ± 0.8 |  |

From C[C@@H]1[C@H]2C=C[C@@](O)(F)[C@@H]12

| product | barrier (kcal/mol) | reaction energy (kcal/mol) | kind |
|---|---|---|---|
| C[C@@H]1[C@H]2C=CC(=O)[C@@H]12.F | 35.8 ± 0.6 | 3.1 ± 0.6 | loss of hydrogen fluoride |
| C/C=C1/CC=CC1(O)F | 65.6 ± 2.2 | -5.1 ± 0.6 |  |
| C=C[C@@H]1[C@@H](C)[C@@H]1C(=O)F | 66.6 ± 0.6 | -2.6 ± 0.6 |  |
| CC1=CC(O)(F)CC=C1 | 72.2 ± 0.7 | -14.7 ± 0.6 |  |
| C[C@@H]1C=C[C@@H](F)C(O)=C1 | 72.4 ± 0.7 | -6.0 ± 0.6 |  |
| C[C@H]1C[C@@H]1/C=C\C(=O)F | 85.3 ± 0.6 | -4.8 ± 0.6 |  |

From C[C@@H]1C[C@H]([C@@H](N)C(=O)F)O1

| product | barrier (kcal/mol) | reaction energy (kcal/mol) | kind |
|---|---|---|---|
| CC(O)C/C=C(\N)C(=O)F | 54.4 ± 0.7 | -15.9 ± 0.7 |  |
| C[C@@H]1C[C@H](C(N)=C=O)O1.F | 61.5 ± 0.7 | 33.4 ± 0.7 | loss of hydrogen fluoride |
| C=CC(N)C(=O)F.CC=O | 62.6 ± 0.7 | 8.9 ± 0.7 | retro-[2+2] cycloaddition |
| C=CC.NC(C=O)C(=O)F | 64.2 ± 0.7 | 13.1 ± 0.7 | retro-[2+2] cycloaddition |
| C=CC[C@@H](O)[C@@H](N)C(=O)F | 64.6 ± 0.7 | -6.9 ± 0.7 |  |
| CC1C=CO1.N/C=C(/O)F | 65.4 ± 0.7 | 54.9 ± 0.7 |  |
| C[C@@H]1C[C@H](N)[C@@H](C(=O)F)O1 | 69.0 ± 0.7 | -16.1 ± 0.7 |  |

From O=C/C=C/OC(F)(F)F.[CH2-][S+](C)C

| product | barrier (kcal/mol) | reaction energy (kcal/mol) | kind |
|---|---|---|---|
| C[S+](C)CC(/C=C\[O-])OC(F)(F)F | 2.1 ± 0.9 | -34.1 ± 0.9 | addition |

From O[C@@H]1C[C@@H](Cl)O[C@H](Br)C1

| product | barrier (kcal/mol) | reaction energy (kcal/mol) | kind |
|---|---|---|---|
| Br.O[C@H]1C=CO[C@H](Cl)C1 | 41.6 ± 0.7 | 19.0 ± 0.7 | loss of hydrogen bromide |
| Cl.O[C@@H]1C=CO[C@H](Br)C1 | 43.8 ± 0.6 | 15.4 ± 0.6 | loss of hydrogen chloride |
| Cl[C@@H]1CC=C[C@@H](Br)O1.O | 70.9 ± 0.6 | 12.7 ± 0.6 | loss of water |
| Cl[C@@H]1C=CC[C@@H](Br)O1.O | 72.8 ± 0.6 | 14.0 ± 0.6 | loss of water |
| O[C@H](Cl)C[C@@H](O)/C=C/Br | 83.9 ± 0.6 | 13.4 ± 0.6 |  |
| C[C@@H](Br)O[C@H](Cl)CC=O | 92.4 ± 0.6 | 7.5 ± 0.6 |  |
| C[C@@H](Cl)O[C@H](Br)CC=O | 93.8 ± 0.6 | 9.2 ± 0.6 |  |
| O[C@H]1CC[C@@H](Br)O[C@@H]1Cl | 110.6 ± 0.6 | -1.6 ± 0.6 |  |